Isomers, calculated energies in kJ/mol (gas phase, electronic energies; best shapes found; from a machine-learned potential, ±2 kJ/mol)

O=C(Cl)C(Br)CBr  0
O=C(Br)C(Br)CCl  12
Cl[C@]1(Br)OC[C@@H]1Br  126
Cl[C@]1(Br)O[C@@H]1CBr  136
ClC(Br)(Br)C1CO1  170
ClC1(Br)[OH+]C[C-]1Br  444

---

C/C=C(/O)C=N  0
C=C/C(O)=C/N  1
NCCC=C=O  7
C=C/C(O)=C\N  21
NC1CC=C1O  51

---

CCC(C)(P)C(C)=N  0
CC[C@]1(C)PN[C@H]1C  1
CC[C@]1(C)P[C@]1(C)N  17
CC[C@]1(C)P[C@@]1(C)N  18

---

C=C(C)C1(F)CN=CN1OC  0
C=C(C/N=C\C)/C(F)=N\OC  62
C=C=C(F)N(OC)C(C)N=C  199